Calculated reactions (gas phase, electronic energies; relative to separate molecules; closed-shell steps only; machine-learned potential)

CS(=O)(=O)c1cccs1

| product | barrier (kJ/mol) |
|---|---|
| C=S(=O)(O)c1cccs1 | 268 ± 3 |
| O=S1(=O)CC12C=CCS2 | 348 ± 3 |
| CS(=O)(=O)C=C=CC=S | 456 ± 3 |

C#COCN=O.CCC(=N)P

| product | barrier (kJ/mol) |
|---|---|
| C#COCN1O[PH2]1C(=N)CC | 53 ± 4 |
| C/C=C(\P)N/C=C/OCN=O | 151 ± 3 |

CC[C@]1(C)C[C@H](CO)C1

| product | barrier (kJ/mol) |
|---|---|
| C=C(C)CC.C=CCO | 285 ± 9 |
| C=C1CC(C)(CC)C1.O | 312 ± 2 |

CC(=O)c1ccc(O)s1

| product | barrier (kJ/mol) |
|---|---|
| CC(=O)C1=CCC(=O)S1 | 280 ± 3 |
| CC(=O)/C(S)=C/C=C=O | 295 ± 3 |
| C=C=O.Oc1cccs1 | 348 ± 3 |
| O=C1C[C@@]12C=C[C@@H](O)S2 | 403 ± 3 |
| CC(=O)C=C=CC(O)=S | 420 ± 3 |